Easiest reactions found, calculated (electronic energies, gas phase; products apart)

**NOC(=O)CO**
* O=C(CO)[NH2+][O-], activation energy 152 ± 2 kJ/mol   ΔE = 119 ± 2 kJ/mol  ([1,2] shift of a group)
* C=O.NO.[C-]#[O+], activation energy 264 ± 2 kJ/mol   ΔE = 146 ± 2 kJ/mol
* OCC1(O)NO1, activation energy 293 ± 2 kJ/mol   ΔE = 87 ± 2 kJ/mol
* NO/C(O)=C\O, activation energy 325 ± 2 kJ/mol   ΔE = 110 ± 2 kJ/mol  ([1,3] hydrogen shift)
* NOCC(=O)O, activation energy 383 ± 9 kJ/mol   ΔE = -9 ± 2 kJ/mol
**CC#CC/C(N)=C/N(S)C=O**
* CC#CCC1=CN(S)C(O)N1, activation energy 192 ± 3 kJ/mol   ΔE = 37 ± 3 kJ/mol
* CC1=CC=C(N)C1N(S)C=O, activation energy 304 ± 3 kJ/mol   ΔE = -124 ± 3 kJ/mol
* CC#C[C@@H]1[C@H](N)[C@@H]1N(S)C=O, activation energy 320 ± 3 kJ/mol   ΔE = 60 ± 3 kJ/mol
**CCC1(C)CC(=O)S1**
* C=C(C)CC.O=C=S, activation energy 183 ± 3 kJ/mol   ΔE = 13 ± 2 kJ/mol  (retro-[2+2] cycloaddition)
* C=C=O.CCC(C)=S, activation energy 253 ± 2 kJ/mol   ΔE = 157 ± 2 kJ/mol  (retro-[2+2] cycloaddition)
* CCC(C)(S)C=C=O, activation energy 278 ± 3 kJ/mol   ΔE = 86 ± 2 kJ/mol
* CCC1(C)C=C(O)S1, activation energy 359 ± 2 kJ/mol   ΔE = 103 ± 2 kJ/mol  ([1,3] hydrogen shift)
**C/C=C(\C)SC(Cl)CC**
* C/C=C/S/C(C)=C/C.Cl, activation energy 175 ± 3 kJ/mol   ΔE = 73 ± 3 kJ/mol  (loss of hydrogen chloride)
* C/C=C\S/C(C)=C/C.Cl, activation energy 182 ± 3 kJ/mol   ΔE = 72 ± 3 kJ/mol  (loss of hydrogen chloride)
* C/C=C(\C)SC(C)CCl, activation energy 308 ± 3 kJ/mol   ΔE = 1 ± 3 kJ/mol
* C=C=CC.CCC(S)Cl, activation energy 365 ± 3 kJ/mol   ΔE = 158 ± 3 kJ/mol
* CC[C@@]1(C)S[C@@H](Cl)[C@@H]1C, activation energy 402 ± 3 kJ/mol   ΔE = -20 ± 3 kJ/mol